Addition: 6 computed examples (gas phase, electronic energies; relative to separate molecules; closed-shell steps only)

(barrier; kcal/mol)
- C=NCC#CC.P → CC#CCNCP: 37.2 ± 0.6
- C=NC.C=[N+]=[N-] → C#[N+][N-]CNC: 31.1 ± 0.5
- C=C/C=N/C.C=CC=C → C=C=CCC(C=C)NC: 50.8 ± 2.1
- C/N=C\CC(C)=O.O=CO → CNC(CC(C)=O)OC=O: 2.1 ± 0.7
- C/N=C/Br.C=CC(=C)OC → C=N[C@@H](Br)[C@@H](C)C(=C)OC: 51.2 ± 2.1
- C=NCc1cccs1.O → C=NCC1=CC(O)CS1: 63.1 ± 0.6